Computed reactant, transition state and product (electronic energies, gas phase; from a machine-learned potential, ±3 kJ/mol)

C[C@]12CC[C@@]1(C)[C@H]2NO → CC1=CC(C)CC1.N=O

Reactant (Å):
C -0.31 0.12 -2.12
C -0.24 0.26 -0.64
C -0.43 1.57 0.13
C 0.68 1.14 1.12
C 0.86 -0.17 0.36
C 2.17 -0.84 0.12
C -0.45 -0.90 0.29
N -1.38 -0.82 1.38
O -2.67 -1.24 0.88
H -1.33 0.25 -2.48
H 0.32 0.86 -2.62
H 0.03 -0.87 -2.44
H -0.14 2.43 -0.46
H -1.42 1.73 0.55
H 0.40 1.05 2.17
H 1.57 1.77 1.04
H 2.91 -0.14 -0.27
H 2.57 -1.26 1.04
H 2.07 -1.66 -0.60
H -0.39 -1.86 -0.22
H -1.15 -1.55 2.04
H -3.21 -0.47 1.05

Transition state (Å), 226 kJ/mol above it:
C -0.75 0.13 -2.04
C -0.89 0.12 -0.54
C -0.63 1.45 0.20
C 0.63 1.16 1.03
C 0.98 -0.23 0.58
C 2.38 -0.68 0.39
C -0.19 -0.97 0.26
N -1.26 -1.31 1.45
O -2.46 -0.83 0.99
H -1.55 0.74 -2.47
H 0.20 0.57 -2.37
H -0.83 -0.87 -2.46
H -0.45 2.25 -0.51
H -1.49 1.71 0.81
H 0.45 1.16 2.11
H 1.43 1.87 0.82
H 2.91 -0.02 -0.30
H 2.91 -0.63 1.34
H 2.43 -1.70 0.01
H 0.01 -1.90 -0.28
H -1.33 -2.32 1.35
H -2.02 -0.29 -0.09

Product (Å), at -6 kJ/mol:
C -0.77 0.48 -2.38
C -0.94 0.13 -0.91
C -0.69 1.33 0.03
C 0.71 1.12 0.64
C 0.99 -0.34 0.38
C 2.18 -1.02 0.98
C 0.09 -0.86 -0.45
N -1.26 -1.13 2.32
O -2.42 -1.01 1.99
H -1.52 1.20 -2.70
H 0.22 0.93 -2.55
H -0.85 -0.40 -3.01
H -0.77 2.28 -0.50
H -1.43 1.34 0.83
H 0.74 1.35 1.71
H 1.47 1.74 0.16
H 3.10 -0.50 0.71
H 2.12 -1.00 2.07
H 2.26 -2.05 0.65
H 0.12 -1.88 -0.82
H -0.90 -2.04 1.92
H -1.95 -0.26 -0.76

Bond lengths, start to saddle to product (Å; atoms in order): C2–C5 1.54, 2.20, 2.37; C7–N8 1.43, 1.63, 3.10; O9–H22 0.96, 1.29, 2.89; C2–H22 3.50, 1.28, 1.09